Computed reactions, easiest found (gas phase, no zero-point energy; reactants and products apart; closed-shell steps only)

C[C@H](O)/C=C/[C@@H](N)S
1. C[C@H](O)/C=C/[C@@H]([NH3+])[S-]; reaction energy 86 ± 2 kJ/mol; barrier 129 ± 2 kJ/mol
2. C=C/C=C/C(N)S.O; reaction energy 46 ± 2 kJ/mol; barrier 301 ± 2 kJ/mol
3. CC=C=CC(N)S.O; reaction energy 99 ± 2 kJ/mol; barrier 325 ± 2 kJ/mol
4. C[C@H](O)C[C@@H]1N[C@H]1S; reaction energy 28 ± 2 kJ/mol; barrier 334 ± 2 kJ/mol
5. C/C=C/C=C(/N)S.O; reaction energy 12 ± 2 kJ/mol; barrier 341 ± 3 kJ/mol

C/C=C(\N=S)SCC
1. C=C/C(=N\S)SCC; reaction energy -71 ± 9 kJ/mol; barrier 61 ± 9 kJ/mol
2. C/C=C1\N=[SH]C(C)S1; reaction energy 8 ± 9 kJ/mol; barrier 139 ± 9 kJ/mol
3. CC=C=NSSCC; reaction energy -61 ± 9 kJ/mol; barrier 153 ± 9 kJ/mol
4. C=C.CCC(=S)N=S; reaction energy 101 ± 9 kJ/mol; barrier 213 ± 9 kJ/mol

CCN/N=C/O.N=C=CC1C=C1
1. CCNN(C=O)C(=N)CC1C=C1; reaction energy -199 ± 4 kJ/mol; barrier 45 ± 4 kJ/mol
2. CCNN[C@H](O)[C@H](C#N)C1C=C1; reaction energy -157 ± 4 kJ/mol; barrier 53 ± 4 kJ/mol

C[Si](C)(C)C=O.S[C@@]1(Cl)[C@H]2C[C@H]21
1. C[Si](C)(C)[C@H](O)S[C@@]1(Cl)[C@H]2C[C@H]21; reaction energy -98 ± 4 kJ/mol; barrier 122 ± 4 kJ/mol
2. C=O.C[Si](C)(C)S[C@@]1(Cl)[C@H]2C[C@H]21; reaction energy -88 ± 4 kJ/mol; barrier 196 ± 4 kJ/mol

C=C(CN)NC.NC(=S)OC=S
1. CNC(CN)CSC(=N)OC=S; reaction energy -7 ± 4 kJ/mol; barrier 195 ± 4 kJ/mol

N/C=C(/N)Br.S=NCCS
1. N=C(Br)C(N)SNCCS; reaction energy -170 ± 9 kJ/mol; barrier -19 ± 9 kJ/mol
2. NC(C(=[NH2+])Br)N([S-])CCS; reaction energy -77 ± 9 kJ/mol; barrier -18 ± 9 kJ/mol

C=C1N=COC(=C)C1C
1. C=C1N=CCC(=O)C1C; reaction energy -44 ± 3 kJ/mol; barrier 270 ± 3 kJ/mol
2. C=C1C/C(=N/C=O)C1C; reaction energy 54 ± 3 kJ/mol; barrier 325 ± 3 kJ/mol
3. C[C@H]1[C@]23CC[C@]12N=CO3; reaction energy 143 ± 3 kJ/mol; barrier 344 ± 9 kJ/mol
4. C=C=C(C)C(=C)/N=C\O; reaction energy 96 ± 3 kJ/mol; barrier 358 ± 3 kJ/mol

CO[C@H](C)C[Si@@](N)(Br)CBr
1. C/C=C\[Si](N)(Br)CBr.CO; reaction energy 77 ± 3 kJ/mol; barrier 264 ± 3 kJ/mol
2. C=CC[Si](N)(Br)CBr.CO; reaction energy 77 ± 3 kJ/mol; barrier 280 ± 3 kJ/mol
3. CC(C)OC[Si](N)(Br)CBr; reaction energy 11 ± 3 kJ/mol; barrier 374 ± 3 kJ/mol